Computed barriers for different R in [R]CC(=O)Cl with ethanol (addition) (electronic energies, gas phase; relative to separate molecules; lowest routes found; from a machine-learned potential, ±0.03 eV)

R = isopropyl: CC(C)CC(=O)Cl.CCO → CCOC(O)(Cl)CC(C)C

R,barrier / eV,reaction energy / eV
2-thienyl,1.50,-0.45
ethynyl,1.50,-0.47
carbamoyl,1.51,-0.42
chloro,1.51,-0.50
chloromethyl,1.52,-0.37
vinyl,1.53,-0.32
isopropenyl,1.55,-0.33
H,1.55,-0.33
cyanomethyl,1.57,-0.35
2-oxopropyl,1.57,-0.30
cyclobutyl,1.60,-0.30
methylsulfonyl,1.69,-0.49
dihydroxyboryl,1.72,-0.32
allyl,1.78,-0.31
isopropyl,1.79,-0.22